Calculated reaction energies (gas phase, electronic energies; products apart; from a machine-learned potential, ±3 kJ/mol)

# CC(C)(CN)CNCO
→ C=O.CC(C)(CN)CN: energy change +78 kJ/mol
→ C=NCC(C)(C)CN.O: energy change +48 kJ/mol
→ C=NCO.CC(C)CN: energy change +101 kJ/mol
→ CCC(C)(CN)NCO: energy change +5 kJ/mol